Calculated start, saddle point and product (gas phase, no zero-point energy; ±0.6 kcal/mol)

C/C=C(F)/N=C\CO → CC/C(F)=N\C1CO1

Start (Å)
C -0.917 -1.541 -1.769
C -0.010 -0.828 -0.818
C -0.004 -1.020 0.503
F -0.870 -1.867 1.070
N 0.929 -0.571 1.429
C 1.191 0.662 1.598
C 0.538 1.891 1.012
O -0.812 1.772 0.653
H -0.339 -2.075 -2.523
H -1.543 -2.259 -1.245
H -1.568 -0.842 -2.295
H 0.743 -0.156 -1.210
H 2.018 0.878 2.273
H 1.165 2.234 0.177
H 0.585 2.670 1.772
H -0.899 1.028 0.049

Saddle point (Å), 48.2 kcal/mol above the start
C -1.347 -1.192 -1.482
C -0.336 -0.448 -0.642
C 0.349 -1.155 0.368
F 0.260 -2.480 0.383
N 0.880 -0.661 1.464
C 1.024 0.610 1.710
C 1.007 1.751 0.745
O -0.386 1.784 0.651
H -0.876 -1.899 -2.164
H -2.040 -1.747 -0.854
H -1.924 -0.486 -2.075
H 0.349 0.181 -1.216
H 0.977 0.878 2.761
H 1.527 1.547 -0.198
H 1.399 2.662 1.190
H -0.655 0.633 0.034

Product (Å), 0.5 kcal/mol from the start
C -1.863 -1.359 -0.870
C -0.669 -0.408 -0.958
C 0.495 -0.923 -0.177
F 0.861 -2.143 -0.614
N 1.154 -0.469 0.786
C 0.859 0.808 1.328
C 1.797 1.908 1.163
O 0.535 1.902 0.470
H -1.620 -2.334 -1.285
H -2.177 -1.497 0.164
H -2.703 -0.947 -1.425
H -0.351 -0.309 -1.997
H 0.265 0.757 2.232
H 2.658 1.746 0.527
H 1.893 2.662 1.931
H -0.925 0.583 -0.598

Changing bonds at start, saddle and product (Å; atoms numbered as listed): O8–H16 0.96, 1.33, 2.24; C2–H16 2.23, 1.31, 1.08; C6–O8 2.48, 2.12, 1.43


CN/C(C)=C(/C)CO → C=C(C)/C(C)=N/C.O (loss of water)

Start (Å)
C 0.109 -0.943 -2.462
N -0.186 -0.946 -1.040
C 0.434 -0.012 -0.202
C 1.723 0.566 -0.698
C -0.090 0.282 1.008
C 0.546 1.260 1.964
C -1.344 -0.417 1.437
O -2.436 -0.070 0.561
H -0.134 0.003 -2.958
H -0.471 -1.734 -2.931
H 1.160 -1.160 -2.637
H -1.179 -0.976 -0.868
H 2.441 -0.230 -0.902
H 2.159 1.237 0.034
H 1.582 1.122 -1.625
H 0.068 1.197 2.940
H 1.607 1.068 2.119
H 0.446 2.294 1.629
H -1.197 -1.503 1.400
H -1.594 -0.139 2.461
H -3.214 -0.539 0.867

Saddle point (Å), 32.6 kcal/mol above the start
C 0.007 -0.936 -2.340
N -0.311 -0.641 -0.961
C 0.507 0.013 -0.166
C 1.803 0.552 -0.682
C 0.050 0.229 1.162
C 0.467 1.443 1.948
C -0.984 -0.595 1.561
O -2.497 -0.290 0.194
H 0.004 -0.031 -2.953
H -0.745 -1.615 -2.733
H 0.983 -1.410 -2.436
H -1.403 -0.617 -0.567
H 2.455 -0.272 -0.978
H 2.315 1.134 0.078
H 1.646 1.175 -1.562
H -0.074 1.471 2.892
H 1.531 1.429 2.190
H 0.260 2.376 1.421
H -1.002 -1.616 1.215
H -1.509 -0.391 2.484
H -3.073 -1.049 0.328

Product (Å), -3.2 kcal/mol from the start
C 0.091 -0.749 -2.319
N -0.307 -0.523 -0.937
C 0.506 0.061 -0.144
C 1.871 0.561 -0.545
C 0.077 0.279 1.263
C 0.434 1.592 1.900
C -0.600 -0.674 1.911
O -3.070 -1.275 -0.856
H 0.532 0.139 -2.777
H -0.788 -1.036 -2.888
H 0.817 -1.562 -2.380
H -2.145 -0.994 -0.736
H 2.339 -0.118 -1.253
H 2.520 0.664 0.320
H 1.793 1.540 -1.024
H -0.046 1.686 2.870
H 1.510 1.691 2.045
H 0.115 2.427 1.274
H -0.827 -1.614 1.429
H -0.927 -0.527 2.931
H -3.462 -1.203 0.014

Changing bonds at start, saddle and product (Å; atoms numbered as listed): N2–H12 1.01, 1.16, 1.91; C7–O8 1.44, 2.06, 3.76; O8–H12 2.11, 1.37, 0.97


C=CNSC(O)(C#CCl)CN → C=CN[S-].NCC(=[OH+])C#CCl (dissociation)

Start (Å)
C 2.160 -2.265 1.550
C 1.935 -0.966 1.351
N 0.807 -0.276 1.813
S 0.270 1.087 1.013
C -0.629 0.384 -0.452
O -1.535 -0.597 -0.039
C 0.329 -0.201 -1.381
C 1.144 -0.661 -2.139
Cl 2.271 -1.307 -3.133
C -1.375 1.572 -1.081
N -2.528 1.882 -0.243
H 3.090 -2.704 1.223
H 1.437 -2.902 2.040
H 2.647 -0.330 0.844
H 0.065 -0.857 2.175
H -2.325 -0.089 0.212
H -0.677 2.401 -1.225
H -1.732 1.254 -2.059
H -2.268 2.452 0.551
H -3.235 2.376 -0.766

Saddle point (Å), 38.8 kcal/mol above the start
C 3.431 -1.063 1.187
C 2.713 0.061 1.289
N 1.327 0.080 1.331
S 0.415 1.435 1.424
C -1.680 -0.385 -0.650
O -2.648 -0.811 0.182
C -0.609 -1.184 -0.921
C 0.484 -1.759 -1.007
Cl 1.562 -2.813 -1.680
C -1.929 0.939 -1.316
N -2.703 1.762 -0.387
H 4.507 -1.014 1.171
H 2.960 -2.034 1.115
H 3.160 1.043 1.355
H 0.854 -0.808 1.221
H -3.206 -0.022 0.323
H -0.979 1.370 -1.632
H -2.546 0.782 -2.206
H -2.092 2.153 0.320
H -3.167 2.520 -0.866

Product (Å), 37.0 kcal/mol from the start
C 3.395 -0.592 0.903
C 2.715 0.529 1.172
N 1.362 0.676 0.907
S 0.505 2.041 1.203
C -1.649 -0.720 -0.392
O -2.540 -1.052 0.556
C -0.607 -1.543 -0.689
C 0.480 -2.122 -0.854
Cl 1.406 -3.266 -1.614
C -1.929 0.567 -1.129
N -2.720 1.422 -0.249
H 4.448 -0.646 1.129
H 2.917 -1.454 0.459
H 3.168 1.406 1.612
H 0.891 -0.121 0.491
H -3.090 -0.246 0.646
H -0.987 1.009 -1.457
H -2.523 0.344 -2.019
H -2.102 1.949 0.355
H -3.285 2.069 -0.777

Changing bonds at start, saddle and product (Å; atoms numbered as listed): S4–C5 1.86, 3.46, 3.85